Calculated relative energies of isomers, kcal/mol (electronic energies, gas phase; best shapes found; ±0.9 kcal/mol)

isomer,energy
CC#CCOCc1ccc(F)cc1,0.0
CC1=C=COCC2=CC=C(F)CC12,23.5
CC1=C2COCC3=C[C@H]2C(F)=C[C@@H]31,67.2

---

isomer,energy
CC[C@H]1[C@H](C)[C@](C)(F)[C@@]1(C)Cl,0.0
C/C=C/[C@H](C)[C@](C)(F)[C@@H](C)Cl,0.9
C=C(F)[C@@H](C)[C@H](CC)[C@H](C)Cl,6.1